Ring opening, calculated reaction energy (gas phase, electronic energies; machine-learned potential)

(reaction energy; kcal/mol)
- CC(=O)NC1=CC(C#N)C1 → C=C(/C=C/C#N)NC(C)=O: -7.0 ± 0.7
- OC1C=C(F)N1F → O/C=C/C(F)=N/F: -22.9 ± 0.5
- COC1C=C(S)C1 → C=C(S)/C=C/OC: -10.7 ± 0.5
- CS(=O)(=O)C1C=C(C(F)(F)F)C1 → C=C(/C=C\S(C)(=O)=O)C(F)(F)F: -2.9 ± 0.8
- ClC1C=CC1 → C=C/C=C/Cl: -9.9 ± 0.4
- OCC1=CC(c2cccs2)C1 → C=C(/C=C/c1cccs1)CO: -13.8 ± 0.8
- CC(C)C1=CCC1 → C=CC(=C)C(C)C: -8.2 ± 0.3
- C[C@@H]1N[C@]1(F)C#N → C/C=[NH+]/[C-](F)C#N: 20.6 ± 0.5
- CCC1C=C(C2CCC2)C1 → C=C(/C=C/CC)C1CCC1: -9.7 ± 0.4
- C=CCC1=CC(F)C1 → C=CCC(=C)/C=C/F: -7.0 ± 0.6
- CC(=O)CC1C=C(CC#N)C1 → C=C(/C=C/CC(C)=O)CC#N: -9.4 ± 0.8
- CCC1=CC(CCO)C1 → C=C(/C=C\CCO)CC: -7.5 ± 0.4
- CC1=CC(CCO)C1 → C=C(C)/C=C/CCO: -10.3 ± 0.3
- FC1=CC(C(F)F)C1 → C=C(F)/C=C/C(F)F: -8.0 ± 0.6
- O=C(O)CC1=CCC1 → C=CC(=C)CC(=O)O: -9.3 ± 0.3